Addition, calculated (gas phase, no zero-point energy; relative to separate molecules; closed-shell steps only)

(barrier, reaction energy; kJ/mol)
O=CCc1cccs1.[SiH4] | O=CC[C@@H]1C=C[C@@H]([SiH3])S1 | 190 ± 3 | -41 ± 3
C=CC=C.O=CCCF | C=C=CCC(O)CCF | 176 ± 3 | -15 ± 3
CC(=O)OCC=O.NN | CC(O)(NN)OCC=O | 156 ± 3 | 1 ± 3
CC(=O)C(=O)O.P | CC(=O)C(O)OP | 308 ± 2 | -22 ± 2
CC(=O)O.CC(=O)c1ccc(F)cc1 | CC(=O)OC1CC(F)=CC=C1C(C)=O | 212 ± 4 | 67 ± 4
C=CC(=C)OC.O=CCCl | C=C(CCC(=O)CCl)OC | 212 ± 3 | -123 ± 3
C#[N+][O-].CC(=O)CCl | CC(O)(C#[N+][O-])CCl | 169 ± 2 | -61 ± 2
C=CCC=O.c1c[nH]cn1 | C[C@@H](CC=O)[C@@H]1C=NC=N1 | 189 ± 3 | -51 ± 3
CC(C)(C)CC=O.NO | CC(C)(C)CC(O)ON | 142 ± 3 | -62 ± 3
C=CC(C)=O.C=CO | CC(=O)CCCC=O | 102 ± 1 | -139 ± 1